Computed reactions and their energies (gas phase, electronic energies; relative to separate molecules; products apart, ions in contact; closed-shell steps only; machine-learned potential)

Reactions of C=CCN/C=C/NC(C)=O
1. C=CC.CC(=O)NC=C=N; reaction energy 24.4 ± 0.7 kcal/mol  (loss of propene)
2. C=CCN[C@@H]1C=N[C@H](C)O1; reaction energy 8.3 ± 0.7 kcal/mol
3. C.C=CCN/C=C/N=C=O; reaction energy 13.6 ± 0.7 kcal/mol  (loss of methane)

Reactions of C=C=COC(CO)(CF)NC
1. C/N=C(\CO)CF.C=CC=O; reaction energy -8.5 ± 0.8 kcal/mol
2. C=CC=O.CN/C(=C/O)CF; reaction energy -9.0 ± 0.8 kcal/mol
3. C=C=CO.CN/C(=C\F)CO; reaction energy 17.2 ± 0.8 kcal/mol

Reactions of C=C/N=N\N.CC1(C)N=C1N
1. CC1(C)N=C1NCC/N=N\N; reaction energy -26.0 ± 0.8 kcal/mol  (addition)

Reactions of CC[Si](C)(C)CO
1. C.CC[Si]1(C)CO1; reaction energy 12.8 ± 0.5 kcal/mol  (loss of methane)
2. CCC[Si](C)(C)O; reaction energy -41.5 ± 0.5 kcal/mol
3. CC[Si](C)(O)CC; reaction energy -38.5 ± 0.5 kcal/mol
4. C=[Si](C)CC.CO; reaction energy 49.7 ± 0.5 kcal/mol  (loss of methanol)
5. CC[Si](C)(C)C=O.[H][H]; reaction energy 29.0 ± 0.5 kcal/mol  (loss of hydrogen)

Reactions of CO/C(OC=O)=C(\C)S
1. C=O.COC(=O)C(C)=S; reaction energy 9.4 ± 0.6 kcal/mol  (loss of formaldehyde)

Reactions of C=CNC(C=C)c1ccc(C(F)(F)F)cc1
1. N=CCC/C=C/c1ccc(C(F)(F)F)cc1; reaction energy -11.4 ± 1.1 kcal/mol  ([3,3] sigmatropic shift)

Reactions of C=C(F)C(C)C(C)(C)C
1. C/C=C(/C)F.C=C(C)C; reaction energy 19.0 ± 0.6 kcal/mol
2. C/C=C(\C)F.C=C(C)C; reaction energy 20.3 ± 0.6 kcal/mol
3. C=C=C(C)C(C)(C)C.F; reaction energy 23.8 ± 0.6 kcal/mol  (loss of hydrogen fluoride)
4. CC(C)(C)[C@@]1(C)C[C@H]1F; reaction energy 11.6 ± 0.6 kcal/mol
5. C=C(C)C.C=C(F)CC; reaction energy 21.0 ± 0.6 kcal/mol
6. C[C@@H]1C(C)(C)C[C@@]1(C)F; reaction energy -3.0 ± 0.6 kcal/mol

Reactions of CSC([O-])C(F)F
1. CS[C@@H](F)[C@@H]([O-])F; reaction energy 0.4 ± 0.5 kcal/mol
2. CS.[O-]C=C(F)F; reaction energy 25.2 ± 0.5 kcal/mol  (loss of methanethiol)
3. C[S-].OC=C(F)F; reaction energy 18.0 ± 0.5 kcal/mol
4. CS[C@@H]1O[C@H]1F.[F-]; reaction energy 27.6 ± 0.5 kcal/mol  (loss of fluoride)
5. COC([S-])C(F)F; reaction energy -0.2 ± 0.5 kcal/mol  ([1,3] shift of a group)
6. CSO[CH-]C(F)F; reaction energy 54.4 ± 0.5 kcal/mol  ([1,2] shift of a group)
7. FC(F)[CH-]OCS; reaction energy 46.9 ± 0.5 kcal/mol